Computed reactions and their energies (gas phase, no zero-point energy; reactants and products apart; machine-learned potential, ±0.5 kcal/mol)

CB/C(=C/C(C)=[C:2]1/CN1)[OH:1] → CBC(/C=C(/C)[CH:2]1CN1)=[O:1] ([1,5] hydrogen shift): broken O1-H3; formed C2-H3; ΔE -4 kcal/mol

CB/C([OH:1])=[CH:2]/[C:3](C)=[C:4]1/CN1 → CBC(=[O:1])[C@@H:2]1[C@@H:3](C)[C@@:4]12CN2 (rearrangement): broken O1-H5; formed C2-C4, C3-H5; ΔE 11 kcal/mol

CB/[C:1](O)=C/C(C)=C1/C[NH:2]1 → CB[CH:1](O)/C=C(/C)C1=[N:2]C1 (rearrangement): broken N2-H3; formed C1-H3; ΔE 10 kcal/mol

---

C[SiH]1C[N:2]=[CH:1]1.Oc1co/[c:4](=N\[CH3:3])s1 → C[SiH]1C[N:2]([C:4]2(N=[CH2:3])OC=C(O)S2)[CH2:1]1 (addition): broken C3-H5; formed C1-H5, N2-C4; ΔE -13 kcal/mol

C/N=c1\occ([OH:3])s1.C[SiH:1]1CN=[CH:2]1 → C/N=c1\occ([O:3][SiH:1](C)CN=[CH2:2])s1 (two become one): broken Si1-C2, O3-H4; formed Si1-O3, C2-H4; ΔE -54 kcal/mol

---

O=C[C@H:1]1[NH:2][O:3][C@@H:4]1Cl → Cl[CH:4]=[O:3].O=C[CH:1]=[NH:2] (retro-[2+2] cycloaddition): broken C1-C4, N2-O3; ΔE -37 kcal/mol

O=C[C@H:1]1NO[C@@H:2]1[Cl:3] → O=C[C:1]1=[CH:2]ON1.[ClH:3] (loss of hydrogen chloride): broken C1-H4, C2-Cl3; formed Cl3-H4; ΔE 16 kcal/mol

Cl[C@H]1O[NH:3][C@@H]1[CH:2]=[O:1] → Cl[C@H]1O[N:3]2[C@@H]1[C@@H:2]2[OH:1] (rearrangement): broken N3-H4; formed O1-H4, C2-N3; ΔE 16 kcal/mol

Cl[C@H]1ON[C@@H:2]1C=[O:1] → ClC1ON/[C:2]1=C/[OH:1] ([1,3] hydrogen shift): broken C2-H3; formed O1-H3; ΔE 9 kcal/mol

O=C[C@H:1]1N[O:2][C@@H:3]1Cl → O=C/[C:1](N[OH:2])=[CH:3]\Cl (rearrangement): broken C1-H4, O2-C3; formed O2-H4; ΔE -12 kcal/mol

---

O=[C:1]=[C:2](/N=C\Cl)[Br:3] → [O-][C:1](=[C:2]=[N+]=CCl)[Br:3] ([1,2] shift of a group): broken C2-Br3; formed C1-Br3; ΔE 14 kcal/mol

O=C=C(Br)/N=[CH:1]\[Cl:2] → O=C=C(Br)[N+]#[C-:1].[ClH:2] (loss of hydrogen chloride): broken C1-Cl2, C1-H3; formed Cl2-H3; ΔE 25 kcal/mol